Easiest reactions found, calculated (gas phase, electronic energies; relative to the pair in contact; products in contact; from a machine-learned potential, ±3 kJ/mol)

From C=[N+]([O-])[O-].FCCCCl
  O=[N+]([O-])CCCCF.[Cl-]   energy change -147 kJ/mol, activation energy 96 kJ/mol
  C=CCF.C[N+](=O)[O-].[Cl-]   energy change -66 kJ/mol, activation energy 127 kJ/mol
  C=CCF.C=[N+]([O-])O.[Cl-]   energy change -44 kJ/mol, activation energy 165 kJ/mol